Calculated reactions (gas phase, electronic energies; relative to separate molecules; closed-shell steps only; ±0.6 kcal/mol)

CC(/C=[CH:1]\F)=[O:2].c1c[cH:4][cH:3]cn1 → CC1=C[C@H:1](F)[C@H:3]2C=NC=C[C@H:4]2[O:2]1 ([4+2] cycloaddition): formed C1–C3, O2–C4; barrier 38 kcal/mol

N=C1C[CH2:1]C=C[CH:2]1[NH2:3] → N=C1C[CH:1]=CC=[CH:2]1.[NH3:3] (loss of ammonia): broken C1–H4, C2–N3; formed N3–H4; barrier 57 kcal/mol

C1=C[CH:3]([NH2:4])[C:2](=[NH:1])CC1 → C(=C/[CH:3]=[NH:4])/CC[C:2][NH2:1] (rearrangement): broken C2–C3, N4–H5; formed N1–H5; barrier 69 kcal/mol

C1=CC([NH2:3])[C:2](=[NH:1])CC1 → C1=C[C@H]2[C@@:2]([NH2:1])(CC1)[NH:3]2 (rearrangement): broken N3–H4; formed N1–H4, C2–N3; barrier 72 kcal/mol

N=C1CC[CH:1]=[CH:2]C1[NH2:3] → N=C1CC[CH2:1][C@H:2]2[C@@H]1[NH:3]2 (rearrangement): broken N3–H4; formed C1–H4, C2–N3; barrier 83 kcal/mol

C[C:1](C#N)([OH:2])[C:3]#[N:4] → C[C:1](C#N)=[O:2].[C-:3]#[NH+:4] (fragmentation): broken C1–C3, O2–H5; formed N4–H5; barrier 68 kcal/mol

N#C[C:1](C#N)([OH:2])[CH3:3] → N#C[C:1](C#N)=[CH2:3].[OH2:2] (loss of water): broken C1–O2, C3–H4; formed O2–H4; barrier 74 kcal/mol